Lowest calculated barriers found (gas phase, no zero-point energy; products apart; closed-shell steps only; machine-learned potential)

reaction, barrier, reaction energy (eV)
CCCN1NC(N)=C1C -> CCC/N=C(\C)C(=N)N | 0.98 ± 0.03 | -2.06 ± 0.03
CCCN1NC(N)=C1C -> CCC[N+]1=NC(N)[C-]1C | 2.12 ± 0.03 | 0.69 ± 0.03
CCCN1NC(N)=C1C -> C=CC.CC1=NNC1N | 2.43 ± 0.03 | 0.53 ± 0.03
CCCN1NC(N)=C1C -> CCCN1[NH2+]C([NH-])=C1C | 3.19 ± 0.03 | 1.62 ± 0.03
CC(C)/C=C1/OC1C -> CC(C)[C@@H]1C(=O)[C@@H]1C | 1.28 ± 0.09 | -0.31 ± 0.01
CC(C)/C=C1/OC1C -> C=C/C(O)=C\C(C)C | 2.32 ± 0.01 | -0.89 ± 0.01
CN(C)CN(C=O)CF -> CN(C)CO/C=N/CF | 1.71 ± 0.03 | 0.73 ± 0.03
CN(C)CN(C=O)CF -> CN(C)C/N=C/OCF | 3.32 ± 0.03 | 0.82 ± 0.03
CN(C)CN(C=O)CF -> [CH2-][NH+](C)CN(C=O)CF | 3.70 ± 0.03 | 2.47 ± 0.03
CN(C)CN(C=O)CF -> CN(C)CNCF.[C-]#[O+] | 3.78 ± 0.03 | 0.58 ± 0.03
CN(C)CN(C=O)CF -> CN1CC(O)N(CF)C1 | 3.95 ± 0.03 | 0.24 ± 0.03
CC1OCC1=C=C=S -> C[C@@H]1O[C@H]2C(=C=S)[C@@H]12 | 2.24 ± 0.02 | 0.47 ± 0.02
CC1OCC1=C=C=S -> C=COCC#CC=S | 2.48 ± 0.03 | 0.18 ± 0.02
CC1OCC1=C=C=S -> C=C=C=C=S.CC=O | 2.68 ± 0.09 | 0.37 ± 0.02
CC1OCC1=C=C=S -> C=CC(=C=C=S)CO | 2.76 ± 0.02 | -0.49 ± 0.02
CC1OCC1=C=C=S -> SC#C[C@@]12CO[C@@H]1C2 | 3.49 ± 0.02 | 0.78 ± 0.02
CC/C(O)=C(\C)CS -> C=C(C)C(=O)CC.S | 1.41 ± 0.03 | 0.34 ± 0.02
CC/C(O)=C(\C)CS -> C=C(C)/C(O)=C/C.S | 2.54 ± 0.03 | 0.77 ± 0.02
CC/C(O)=C(\C)CS -> CCC(=O)C(C)CS | 2.66 ± 0.02 | -0.48 ± 0.02
CC/C(O)=C(\C)CS -> C=C(C)/C(O)=C\C.S | 2.72 ± 0.03 | 0.97 ± 0.02
CC/C(O)=C(\C)CS -> CC=C=C(C)CS.O | 3.65 ± 0.02 | 1.20 ± 0.02
CC/C(=C\Br)C(C)(N)CC -> C=C(CC)/C(=C/Br)CC.N | 3.21 ± 0.03 | 0.59 ± 0.03
CC/C(=C\Br)C(C)(N)CC -> C/C=C(C)/C(=C/Br)CC.N | 3.28 ± 0.03 | 0.56 ± 0.03